Computed reactions, easiest found (gas phase, no zero-point energy; reactants and products apart)

**O=C1C=[NH+][C-]=C1Br**
  O=C=CNC#CBr   energy change -8 ± 2 kJ/mol; activation energy 93 ± 2 kJ/mol
  O=C1CN=C=C1Br   energy change -10 ± 9 kJ/mol; activation energy 211 ± 9 kJ/mol
  OC1=C=[NH+][C-]=C1Br   energy change 148 ± 9 kJ/mol; activation energy 276 ± 9 kJ/mol


**C/C=N/[C@H]1C[C@](O)(S)N1C**
  C/C=N/C1CC(=O)N1C.S   energy change -24 ± 3 kJ/mol; activation energy 97 ± 3 kJ/mol
  C/C=N/C(CC(O)=S)NC   energy change -57 ± 3 kJ/mol; activation energy 133 ± 3 kJ/mol
  C/C=N/C(CC(=O)S)NC   energy change -68 ± 3 kJ/mol; activation energy 151 ± 3 kJ/mol
  C/C=N/C1CC(=S)N1C.O   energy change -12 ± 3 kJ/mol; activation energy 160 ± 3 kJ/mol
  C=NC(O)(S)C/C=N/CC   energy change -1 ± 3 kJ/mol; activation energy 200 ± 3 kJ/mol
  C/C=N/C(C)N(C)C(O)=S   energy change -111 ± 3 kJ/mol; activation energy 287 ± 3 kJ/mol


**Cc1[pH]ncc1Cl.N=C/C(N)=C\Cl**
  C=C1PN=C[C@]1(Cl)[C@H](N)/C(N)=C\Cl   energy change -18 ± 4 kJ/mol; activation energy 123 ± 4 kJ/mol


**C=CC(Cl)ON.CCN1C=C1C**
  C=CC(Cl)ONC1(C)[CH-][NH+]1CC   energy change -59 ± 4 kJ/mol; activation energy 141 ± 4 kJ/mol